Addition, calculated (electronic energies, gas phase; relative to separate molecules; closed-shell steps only; from a machine-learned potential)

barrier, reaction energy in kcal/mol
O=C=C1OCO1.[C-]#[N+]C[C]N=S → [C-]#[N+]C[C]/N=[S+]/C([O-])=C1OCO1: 2.5 ± 0.8, -7.9 ± 2.2
C1=C2OCP2S1.CC(Cl)=C=N → C[C@](Cl)(C#N)[C@H]1SP2CO[C@H]12: 6.4 ± 0.8, -78.4 ± 0.8
C=C1NC1C=O.OC1=C(S)CN1 → C[C@]1([C@]2(O)NCC2=S)N[C@@H]1C=O: 14.0 ± 0.9, -39.4 ± 0.8
CSC=C=CN.NC/C(Cl)=C/O → CS/C=C\[C@H](N)[C@](Cl)(C=O)CN: 16.9 ± 0.9, -39.4 ± 0.8
C#COCN=N.OC(P)=C=CS → N=NCO/C=C/C(=C/S)C(=O)P: 23.2 ± 0.8, -73.3 ± 0.8
C=CNOCC.CCOC1=CN1 → CCO/N=C/CC1(OCC)[CH-][NH2+]1: 23.4 ± 0.8, -32.0 ± 0.8
C#CC1CP1.C/C(S)=C/O → CC(=S)[C@H](O)/C=C/[C@@H]1CP1: 24.3 ± 0.7, -37.6 ± 0.7
CC=C=NC=N.C[Si]1(O)CN1 → CC/C(=N/C=N)O[Si]1(C)CN1: 25.1 ± 0.8, -31.4 ± 0.8
C=C1NC1S.FC1(Br)C=CC1 → F[C@]1(Br)CC[C@H]1CC1=N[C@H]1S: 28.6 ± 0.8, -39.2 ± 0.8
C=COCON.O=c1o[nH]cc1F → C[C@H](OCON)[C@]1(F)C=NOC1=O: 28.8 ± 0.9, -30.2 ± 0.9
CNC(=O)NF.N=CB1COC1 → C/N=C(/NF)OC(N)B1COC1: 30.6 ± 0.8, +8.0 ± 0.9
C=C1CC1(C)Br.N#COCN1NO1 → CC1(Br)C=C1CC(=N)OCN1NO1: 31.6 ± 0.9, -23.7 ± 0.9
N=C/C(Br)=C/S.PN1CNC1 → SC/C(Br)=C\NPN1CNC1: 31.7 ± 0.8, -28.2 ± 0.8
C#CC(C)(F)Cl.C=NC(C)CBr → C/C(CBr)=N/C/C=C/C(C)(F)Cl: 32.6 ± 0.8, -44.4 ± 0.8
CC(C)=C(S)Cl.CC(F)C(F)=S → C/C(F)=C(\F)SC(C)(C)C(S)Cl: 35.1 ± 0.8, -11.9 ± 0.8
CN=C=NSC.CPC(=O)CF → C=N/C(=N\SC)OC(CF)PC: 40.6 ± 0.8, -10.7 ± 0.8
C=C1OC1ON.N/C(Cl)=N\S → C[C@]1(N(S)C(=N)Cl)O[C@H]1ON: 42.0 ± 0.8, -27.6 ± 0.8
C1=NN[SiH2]C1.C1=N[C@H]2O[C@H]2C1 → C1[SiH2]N=N[C@@H]1[C@@H]1C[C@@H]2O[C@@H]2N1: 43.2 ± 0.8, -8.2 ± 0.8
CC(O)/C=C/F.N#COC(S)S → C[C@H](O)C[C@H](F)S[C@@H](S)OC#N: 45.5 ± 0.8, -24.1 ± 0.8
C=NC(C)N=S.CONP(C)O → CON(CNC(C)N=S)P(C)O: 46.0 ± 2.2, -16.0 ± 2.2
C=C1OC1ON.N/C(Cl)=N\S → N=C(Cl)N(S)C[C@H]1O[C@@H]1ON: 50.4 ± 0.8, -20.3 ± 0.8
C=CC(O)SC.NOC/C=N\S → CS[C@H](O)[C@@H](C)NOC/C=N\S: 56.2 ± 0.8, -24.7 ± 0.8
C#C/C(Br)=C/O.C=C(O)B(C)O → C=C(OC(=C)/C(Br)=C/O)B(C)O: 58.2 ± 0.9, -31.0 ± 0.8
C#C/C(Br)=C/O.C=C(O)B(C)O → C=C(OC=C=C(Br)CO)B(C)O: 66.7 ± 0.8, -6.9 ± 0.8
C=CN(C)CN.C=NC(C)(C)N → C=NC(C)(C)NCCN(C)CN: 91.3 ± 0.9, -9.5 ± 0.8